Computed activation energies (gas phase, electronic energies; relative to separate molecules; machine-learned potential)

CN(C)/[CH:1]=C/[CH2:2]N.[CH:3]#[N:4] → CN(C)[CH:1](/C=[CH:2]/N)[N:4]=[CH2:3] (addition): broken C2–H5; formed C1–N4, H5–C3; barrier 162 ± 3 kJ/mol

CN(C)/[CH:1]=C/[CH2:2]N.[CH:3]#[N:4] → CN(C)[CH:1](/C=[CH:2]/N)[CH:3]=[NH:4] (addition): broken C2–H5; formed C1–C3, H5–N4; barrier 167 ± 3 kJ/mol

CN(C)/[CH:2]=[CH:1]/CN.[CH:3]#[N:4] → CN(C)[C@@H:2]1[C@@H:1](CN)[CH:3]=[N:4]1 ([2+2] cycloaddition): formed C1–C3, C2–N4; barrier 195 ± 3 kJ/mol

CN(C)/[CH:1]=C/[CH2:2][NH2:3].[CH:4]#[N:5] → CN(C)[CH:1](C=[CH2:2])/[N:5]=[CH:4]\[NH2:3] (two become one): broken C2–N3; formed C1–N5, N3–C4; barrier 215 ± 3 kJ/mol

CN(C)/C=C/C[NH2:1].[CH:2]#[N:3] → CN(C)/C=C/C[NH:1][N:3]=[CH2:2] (addition): broken N1–H4; formed N1–N3, H4–C2; barrier 316 ± 9 kJ/mol

CN(C)/[CH:1]=C/[CH:2]1CO1.[CH:3]#[N:4] → CN(C)[CH:1](/C=[C:2]1/CO1)[CH:3]=[NH:4] (addition): broken C2–H5; formed C1–C3, H5–N4; barrier 202 ± 3 kJ/mol

CN(C)/[CH:1]=C/[CH:2]1CO1.[CH:3]#[N:4] → CN(C)[CH:1](/C=[C:2]1\CO1)[N:4]=[CH2:3] (addition): broken C2–H5; formed C1–N4, H5–C3; barrier 205 ± 3 kJ/mol

C=CC/[CH:1]=[CH:2]/N(C)C.[FH:3] → C=CC[CH2:1][CH:2](N(C)C)[F:3] (addition): broken F3–H4; formed C1–H4, C2–F3; barrier 87 ± 3 kJ/mol

CN(C)/C=C/C[CH:1]=[CH2:2].[FH:3] → CN(C)/C=C/C[CH:1]([CH3:2])[F:3] (addition): broken F3–H4; formed C1–F3, C2–H4; barrier 179 ± 3 kJ/mol

CN(C)/C=C/C[CH:1]=[CH2:2].[FH:3] → CN(C)/C=C/C[CH2:1][CH2:2][F:3] (addition): broken F3–H4; formed C1–H4, C2–F3; barrier 211 ± 3 kJ/mol

C=CC/[CH:1]=[CH:2]/N(C)C.[FH:3] → C=CC[CH:1]([CH2:2]N(C)C)[F:3] (addition): broken F3–H4; formed C1–F3, C2–H4; barrier 222 ± 3 kJ/mol